Easiest reactions found, calculated (electronic energies, gas phase; products apart; closed-shell steps only; from a machine-learned potential)

reaction, barrier, reaction energy (kcal/mol)
C[C@H]1CO[C@@H]([C@@H](O)C=O)C1 >> C[C@H]1CO[C@@H]([C@H]2O[C@@H]2O)C1  57.6 ± 0.4  18.8 ± 0.4
C[C@H]1CO[C@@H]([C@@H](O)C=O)C1 >> C=O.CC1CO/C(=C/O)C1  59.5 ± 0.4  32.2 ± 0.4
C[C@H]1CO[C@@H]([C@@H](O)C=O)C1 >> CC1CO/C(=C\C=O)C1.O  80.8 ± 0.4  4.4 ± 0.4
C[C@H]1CO[C@@H]([C@@H](O)C=O)C1 >> C=C(C)C[C@@H](O)[C@@H](O)C=O  85.3 ± 0.4  8.6 ± 0.4
C[C@H]1CO[C@@H]([C@@H](O)C=O)C1 >> C[C@H](/C=C/[C@@H](O)C=O)CO  85.6 ± 0.4  12.6 ± 0.4
C[C@H]1CO[C@@H]([C@@H](O)C=O)C1 >> C[C@@H](C=O)CC[C@@H](O)C=O  91.0 ± 2.1  1.0 ± 0.4
C[C@H]1CO[C@@H]([C@@H](O)C=O)C1 >> CC1CCOC1.O=CC=O  102.3 ± 0.4  25.8 ± 0.4
C[C@H]1CO[C@@H]([C@@H](O)C=O)C1 >> C=O.C[C@H]1CO[C@@H](C=O)C1  107.7 ± 0.4  24.8 ± 0.4
C#CC1(NC)CCPC(=S)C1 >> C#CC1(NC)CCP=C(S)C1  42.7 ± 0.8  2.3 ± 0.8
C#CC1(NC)CCPC(=S)C1 >> C#C[C@]1(NC)CCP2S[C@H]2C1  45.0 ± 2.1  -15.9 ± 0.8
C#CC1(NC)CCPC(=S)C1 >> CNC12C=CP(CC1)C(=S)C2  59.1 ± 2.1  -31.0 ± 0.8
C#CC1(NC)CCPC(=S)C1 >> C#CC1(NC)C=C(S)PCC1  61.3 ± 0.8  4.6 ± 0.8
CC(=O)[O+]1CC1[SiH2]Cl >> CC1=[O+][SiH2]C(Cl)CO1  10.7 ± 0.6  -37.4 ± 0.6
CC(=O)[O+]1CC1[SiH2]Cl >> C=CO/C(C)=[O+]\[SiH2]Cl  20.1 ± 0.6  -48.3 ± 0.6
CC(=O)[O+]1CC1[SiH2]Cl >> CC1=[O+]CC([SiH2]Cl)O1  24.3 ± 0.6  -39.0 ± 0.6
C=C(PC)C(O)C=N >> C=C1[C@H](O)[C@@H](N)P1C  41.9 ± 0.6  -1.0 ± 0.6
C=C(PC)C(O)C=N >> C/P=C(/C)C(O)C=N  55.9 ± 0.6  -3.5 ± 0.6
C=C(PC)C(O)C=N >> C=C(C=O)PC.[C-]#[NH+].[H][H]  87.0 ± 0.6  47.7 ± 0.6